Easiest reactions found, calculated (gas phase, no zero-point energy; products apart, ions in contact; closed-shell steps only)

From CC(C)=C(C[SiH3])C(C)(O)N=O
1. CC(C)=C(C[SiH3])/[N+]([O-])=C(/C)O; barrier 42.1 ± 0.8 kcal/mol, ΔE = -8.4 ± 0.8 kcal/mol  ([1,2] shift of a group)
2. CC(C)=C(C[SiH3])C1(O)C[NH+]1[O-]; barrier 46.1 ± 0.8 kcal/mol, ΔE = +20.6 ± 0.8 kcal/mol
3. C=C(C)C(=C)C(C)(O)N=O.[SiH4]; barrier 62.7 ± 0.8 kcal/mol, ΔE = +29.9 ± 0.8 kcal/mol


From BrC1(Br)CCCO1
1. Br.BrC1=CCCO1; barrier 31.1 ± 0.5 kcal/mol, ΔE = +20.6 ± 0.5 kcal/mol  (loss of hydrogen bromide)
2. O=C(Br)CCCBr; barrier 54.6 ± 0.5 kcal/mol, ΔE = -13.4 ± 0.5 kcal/mol
3. Br.Br[C@@]12C[C@@H]1CO2; barrier 73.9 ± 0.5 kcal/mol, ΔE = +53.0 ± 0.5 kcal/mol  (loss of hydrogen bromide)
4. BrCC1(Br)CCO1; barrier 82.1 ± 0.5 kcal/mol, ΔE = +13.1 ± 0.5 kcal/mol
5. OCCC=C(Br)Br; barrier 88.5 ± 0.5 kcal/mol, ΔE = +14.7 ± 0.5 kcal/mol


From CC1=CC(C=O)CS1
1. C=C1SC[C@@H]2[C@H](O)[C@H]12; barrier 54.4 ± 0.6 kcal/mol, ΔE = +18.2 ± 0.6 kcal/mol
2. CC1=C/C(=C/[O-])C[SH+]1; barrier 56.1 ± 0.6 kcal/mol, ΔE = +45.3 ± 0.6 kcal/mol  (hydrogen shift)
3. CC1=[S+]C/C(=C\[O-])C1; barrier 62.8 ± 0.6 kcal/mol, ΔE = +51.7 ± 2.1 kcal/mol  ([1,2] hydrogen shift)
4. CC1=[S+]C/C(=C/[O-])C1; barrier 63.6 ± 0.6 kcal/mol, ΔE = +52.2 ± 2.1 kcal/mol  ([1,2] hydrogen shift)
5. CC(=S)[C@@H]1C[C@H]1C=O; barrier 69.3 ± 2.1 kcal/mol, ΔE = +17.3 ± 0.6 kcal/mol  ([1,3] shift of a group)
6. C=O.Cc1cccs1; barrier 70.5 ± 0.6 kcal/mol, ΔE = +11.3 ± 0.6 kcal/mol  (loss of formaldehyde)
7. CC(=S)/C=C(\C)C=O; barrier 71.8 ± 0.6 kcal/mol, ΔE = +11.1 ± 0.6 kcal/mol
8. C=C(C=O)CC(C)=S; barrier 76.8 ± 2.1 kcal/mol, ΔE = +13.5 ± 0.6 kcal/mol
9. C=C1SC[C@@H]2[C@@H](O)[C@H]12; barrier 80.0 ± 2.1 kcal/mol, ΔE = +18.2 ± 0.6 kcal/mol


From COc1c[n+](C)[c-]n1C
1. COc1cnc(C)n1C; barrier 55.5 ± 0.7 kcal/mol, ΔE = -33.8 ± 0.6 kcal/mol  ([1,2] shift of a group)


From C=C=C1CN(O)B1O
1. C=CC1=[B-](O)[N+](=O)C1; barrier 49.1 ± 0.6 kcal/mol, ΔE = +3.6 ± 2.1 kcal/mol  ([1,5] hydrogen shift)
2. C=C=C1CNOB1O; barrier 55.6 ± 0.6 kcal/mol, ΔE = -28.2 ± 0.6 kcal/mol
3. C=C=CCN(O)B=O; barrier 61.6 ± 0.6 kcal/mol, ΔE = +2.0 ± 0.6 kcal/mol
4. C=C=C1CN1B(O)O; barrier 73.2 ± 2.1 kcal/mol, ΔE = -51.6 ± 0.6 kcal/mol


From CPC(C)/N=C(/C)C=O
1. C/C=N/C(C)=C\OPC; barrier 31.8 ± 0.7 kcal/mol, ΔE = -2.9 ± 0.6 kcal/mol  ([1,5] shift of a group)
2. C/C(=C/O)N1C(C)P1C; barrier 40.9 ± 2.1 kcal/mol, ΔE = +2.4 ± 0.6 kcal/mol
3. C/C=N/C(C)C=O.C=P; barrier 44.1 ± 0.6 kcal/mol, ΔE = +25.6 ± 0.6 kcal/mol
4. CC1=NC(C)P(C)OC1; barrier 57.6 ± 0.6 kcal/mol, ΔE = -25.6 ± 0.6 kcal/mol
5. CP/C(C)=[NH+]/C(C)=C\[O-]; barrier 64.5 ± 0.6 kcal/mol, ΔE = +7.7 ± 0.6 kcal/mol  ([1,2] hydrogen shift)


From C#CC1=C(CN)CC1
1. C=C=C1CC/C1=C\N; barrier 47.2 ± 0.6 kcal/mol, ΔE = -5.1 ± 0.6 kcal/mol  ([1,5] hydrogen shift)
2. C=C1CCC1=C=CN; barrier 60.9 ± 0.6 kcal/mol, ΔE = -2.5 ± 0.6 kcal/mol  ([1,5] shift of a group)
3. C=C1NCC2=C1CC2; barrier 63.3 ± 0.6 kcal/mol, ΔE = -15.4 ± 0.6 kcal/mol
4. C#C[C@@]12CC[C@@H]1[C@@H]2N; barrier 65.2 ± 0.6 kcal/mol, ΔE = +6.5 ± 0.6 kcal/mol
5. C=C=C1CCC12CN2; barrier 65.8 ± 2.1 kcal/mol, ΔE = +10.7 ± 0.6 kcal/mol
6. C1=CNCC2CCC=12; barrier 74.4 ± 0.6 kcal/mol, ΔE = +10.8 ± 0.6 kcal/mol
7. NCC1=C=C=CCC1; barrier 90.1 ± 0.6 kcal/mol, ΔE = +25.9 ± 0.6 kcal/mol  ([1,3] shift of a group)


From COC1([O-])C=CC(=O)C(Br)=C1
1. COC1C=C([O-])C(Br)=CC1=O; barrier 7.2 ± 0.8 kcal/mol, ΔE = -1.5 ± 0.8 kcal/mol  ([1,2] shift of a group)
2. C#CC(=O)/C=C\C(=O)OC.[Br-]; barrier 29.4 ± 0.8 kcal/mol, ΔE = +2.1 ± 0.9 kcal/mol  (loss of bromide)